Calculated relative energies of isomers, kcal/mol (gas phase, electronic energies; best shapes found; from a machine-learned potential, ±0.5 kcal/mol)

| isomer | energy |
|---|---|
| C[C@H]1CN[Si@@H]1N | 0 |
| CC(C=N)[SiH2]N | 18 |
| CC1CNN[SiH2]1 | 45 |
| CC1CN[NH2+][SiH-]1 | 73 |

---

| isomer | energy |
|---|---|
| FCC1BCCC1 | 0 |
| BCCC(=C)CF | 23 |
| BC1(CF)CCC1 | 28 |